Loss of ketene, calculated (gas phase, electronic energies; products apart; closed-shell steps only; machine-learned potential, ±1.7 kJ/mol)

barrier, reaction energy in kJ/mol
C#CC(N)(C=S)C(C)=O>>C=C=C(N)C=S.C=C=O  216  59
CC(=O)NC#N>>C=C=O.N=C=N  280  161
C#CO/C(C)=C/CCC>>C=C=CCCC.C=C=O  188  -9
CC(=O)NC1=CCCC1>>C=C=O.N=C1CCCC1  328  155
CC(=O)OC1C=CCC1>>C=C=O.OC1C=CCC1  322  170
CC(=O)OC1=CCCC1>>C=C=O.OC1=CCCC1  304  145